Loss of formic acid, calculated (electronic energies, gas phase; products apart; closed-shell steps only; ±3 kJ/mol)

(barrier, reaction energy; kJ/mol)
COC(O)OC(C)C → COC(C)C.O=CO: 312, 5
CC[Si](C)(CC)OCO → CC[SiH](C)CC.O=CO: 288, 126
O=C(C#CF)OC(O)Cl → O=C=C=C(F)Cl.O=CO: 134, -46
CC(OCF)OC(O)O → CC(O)OCF.O=CO: 161, -5
CCC(Cl)CC(O)O → CCC(C)Cl.O=CO: 344, 5